Calculated relative energies of isomers, eV (gas phase, no zero-point energy; best shapes found)

CB1CCCC(=N)N1C  0.00
CNB(C)CCCC#N  0.33 ± 0.03
CNC1=NB(C)CCC1  0.46 ± 0.03
CB1CCC=C(N)N1C  0.55 ± 0.03
CCCB(C)N(C)C#N  0.77 ± 0.03
C=CCC(=N)N(C)BC  1.43 ± 0.03
CNB(C)CCC=C=N  1.54 ± 0.03
C=N[B-]1(C)CCCC1=[NH2+]  1.94 ± 0.03

---

CC(=S)C(=O)CNCN=S  0.00
CC1=C(O)CN2CN2SS1  0.60 ± 0.09
CC(=S)C(=O)CN1CN1S  0.85 ± 0.09
CC(=S)/C(O)=C\N1CN1S  0.98 ± 0.09